Easiest reactions found, calculated (gas phase, electronic energies; reactants and products apart; closed-shell steps only; machine-learned potential)

Start: C=C[C@@H](C)[C@]1(Cl)OC=CCO1
* C=CC(C)C(=O)Cl.C=CC=O, barrier 34.6 ± 0.8 kcal/mol, energy change 7.4 ± 0.8 kcal/mol
* C[C@@H]1CC[C@@H]2C=CO[C@@]1(Cl)O2, barrier 48.9 ± 0.8 kcal/mol, energy change -19.3 ± 0.8 kcal/mol
* C[C@@H]1[C@@H]2C=CO[C@@](Cl)(O2)[C@@H]1C, barrier 54.0 ± 0.8 kcal/mol, energy change -13.7 ± 0.8 kcal/mol
* C[C@@H]1[C@@H](C)C2=CCO[C@@]1(Cl)O2, barrier 91.4 ± 2.1 kcal/mol, energy change 13.1 ± 0.8 kcal/mol

Start: BrC1CCN=N1.C=C=CBr
* Br/C=C(\Br)CN1CCC=N1, barrier 50.3 ± 2.1 kcal/mol, energy change -35.7 ± 0.7 kcal/mol

Start: CBC(C)CCC
* BC.C/C=C/CC, barrier 24.2 ± 0.5 kcal/mol, energy change 30.6 ± 0.5 kcal/mol
* CB1CCCC1C.[H][H], barrier 33.1 ± 0.5 kcal/mol, energy change 10.6 ± 0.5 kcal/mol
* CCCCB(C)C, barrier 48.1 ± 0.5 kcal/mol, energy change -12.5 ± 0.5 kcal/mol
* CCCB(C)CC, barrier 49.0 ± 0.5 kcal/mol, energy change -10.4 ± 0.5 kcal/mol
* CBCCCCC, barrier 50.6 ± 0.5 kcal/mol, energy change -0.7 ± 0.5 kcal/mol
* C=C(C)BC.CC, barrier 91.5 ± 2.1 kcal/mol, energy change 16.6 ± 0.5 kcal/mol

Start: C=C(CC)C(C)(CS)N=O
* CC/C(CN=O)=C(\C)CS, barrier 24.1 ± 0.7 kcal/mol, energy change -0.9 ± 0.7 kcal/mol
* CC[C@@H]1CSC[C@]1(C)N=O, barrier 57.5 ± 0.7 kcal/mol, energy change -20.2 ± 0.7 kcal/mol

Start: O=C=NC1=C(NO)CCCO1
* N=C1CCCO/C1=N/C(=O)O, barrier 23.5 ± 0.8 kcal/mol, energy change -42.3 ± 0.8 kcal/mol
* C=C.C=C(NO)C(=O)N=C=O, barrier 49.4 ± 0.8 kcal/mol, energy change 20.1 ± 0.8 kcal/mol
* O=C1N=C2OCCCC2N1O, barrier 53.9 ± 0.8 kcal/mol, energy change -13.9 ± 0.8 kcal/mol
* Oc1nc2c(n1O)CCCO2, barrier 55.5 ± 0.8 kcal/mol, energy change -1.6 ± 0.8 kcal/mol
* O=C1NC2=C(CCCO2)NO1, barrier 64.6 ± 0.8 kcal/mol, energy change -9.7 ± 0.8 kcal/mol
* C=CCC(NO)C(=O)N=C=O, barrier 66.6 ± 0.8 kcal/mol, energy change -0.7 ± 0.8 kcal/mol
* C=CC/C(NO)=C(\O)N=C=O, barrier 78.9 ± 0.8 kcal/mol, energy change 12.6 ± 0.8 kcal/mol

Start: C/N=C(/C)C(C)(C)C(C)CN
* C=C(NC)C(C)(C)C(C)CN, barrier 61.7 ± 0.8 kcal/mol, energy change -4.7 ± 0.8 kcal/mol

Start: CC(N)=C=CO.ON1CN2OC12
* C[C@@H](N)/C(=C/O)ON1CN2O[C@H]12, barrier 48.5 ± 0.9 kcal/mol, energy change -26.1 ± 0.8 kcal/mol

Start: CC1O/C(=C\O)C[SiH2]1
* C=C[SiH2]CC(=O)CO, barrier 39.0 ± 0.6 kcal/mol, energy change -6.8 ± 0.6 kcal/mol
* C=C[SiH2]C/C(O)=C/O, barrier 61.7 ± 0.6 kcal/mol, energy change 5.0 ± 0.6 kcal/mol